Lowest calculated barriers found (electronic energies, gas phase; reactants and products apart; closed-shell steps only)

product, barrier, reaction energy (kcal/mol)

**C[Si](C)(C)COO**
C=O.C[Si](C)(C)O	28.5 ± 0.5	-76.5 ± 0.5  (loss of formaldehyde)
C.C[Si]1(C)COO1	56.8 ± 0.5	-0.7 ± 0.5  (loss of methane)

**CCC1(C)COCNO1**
C=NOC(C)(CC)CO	64.8 ± 0.6	0.8 ± 0.6
C=C(CC)COCNO	66.3 ± 0.6	16.3 ± 0.6
C/C=C(/C)COCNO	72.3 ± 0.6	16.4 ± 0.7
CC[C@]1(C)CO[C@@H](N)O1	75.8 ± 0.6	-41.1 ± 0.6

**CC/C=C(/N)CN=C=N**
CC/C=C1\CN=C([NH-])[NH2+]1	22.1 ± 0.6	19.9 ± 0.6  (ring closure (ring of 5))
C=C(N)C(CC)NC#N	34.2 ± 0.7	-7.1 ± 0.6  ([3,3] sigmatropic shift)
CCCC1(N)CN1C#N	36.3 ± 0.6	5.9 ± 0.6
C/C=C\C1(N)CN1C=N	54.0 ± 0.6	19.3 ± 0.6
CCCC(=N)CN=C=N	66.9 ± 0.6	-3.7 ± 0.6  ([1,3] hydrogen shift)

**C[C@](Br)(CCP)[C@H](F)Cl**
Br.C=C(CCP)C(F)Cl	56.9 ± 0.6	21.8 ± 0.7  (loss of hydrogen bromide)
Br.C/C(CCP)=C(/F)Cl	57.9 ± 0.6	22.1 ± 0.7  (loss of hydrogen bromide)
C[C@H](CCPBr)[C@H](F)Cl	75.0 ± 2.1	-18.0 ± 0.6
C=C[C@](C)(Br)[C@H](F)Cl.P	76.0 ± 0.7	27.2 ± 0.6
F[C@H](Cl)[C@@H](CBr)CCP	76.5 ± 0.6	3.4 ± 0.6
C[C@]1(Br)CCP[C@@H]1Cl.F	81.6 ± 2.1	-8.9 ± 0.6  (loss of hydrogen fluoride)
C[C@](Cl)(Br)[C@@H](F)CCP	87.3 ± 0.6	2.4 ± 0.6
C=P.CC(C)(Br)C(F)Cl	91.0 ± 2.1	23.2 ± 0.6

**CCC(OC)(SN)C(C)=N**
C=O.CC/C(SN)=C(\C)N	57.2 ± 0.7	11.3 ± 0.7  (loss of formaldehyde)
CC#N.CC[C]SN.CO	69.0 ± 0.7	59.6 ± 0.7
C=O.CCC(SN)C(C)=N	69.7 ± 2.1	11.8 ± 0.7  (loss of formaldehyde)
C.CCC(C#N)(OC)SN	101.0 ± 0.7	6.3 ± 0.7  (loss of methane)

**CP(C)C(=S)C1(C)NN1**
CP(C)[C@]12N[C@@]1(C)NS2	46.6 ± 0.6	4.5 ± 0.6
CC(=N)NC(=S)P(C)C	49.1 ± 2.1	-44.9 ± 0.6

**COC(C)N1NO1.F[C@]12C[Si@H]1S2**
COC(C)N1O[NH+]1[Si-]1CC(F)S1	14.4 ± 0.8	-32.7 ± 0.8

**CN1COC(C)(ON)C1**
C=C1CN(C)CO1.NO	64.1 ± 0.6	22.8 ± 0.6
CC1=CN(C)CO1.NO	67.5 ± 0.6	22.1 ± 0.6
C/C(=C/N(C)CO)ON	73.2 ± 0.7	14.5 ± 0.6
C=C(CN(C)CO)ON	77.1 ± 0.6	15.6 ± 0.6

**CCCOO.CN**
CCCO.C[NH2+][O-]	38.6 ± 0.5	-4.9 ± 0.5

**CC(C)(C(=O)CO)/C([SiH3])=C/S**
CC1(C)/C(=C/S)[SiH2]OC1CO	43.5 ± 0.8	-33.7 ± 0.8
CC(C)(C(=O)CO)C([SiH3])C=S	51.1 ± 0.8	-0.5 ± 0.8  ([1,3] hydrogen shift)
CC1(C)/C(=C/O)O[C@H](S)[C@H]1[SiH3]	55.1 ± 0.8	-1.3 ± 0.8
CC1(C)C(=O)COC1([SiH3])CS	55.8 ± 0.8	-4.5 ± 0.8
CC1(C)C(=O)CO[C@H](S)[C@H]1[SiH3]	61.6 ± 0.8	-8.4 ± 0.8
C=O.CC(C)(C=O)/C([SiH3])=C/S	105.8 ± 0.8	25.0 ± 0.8  (loss of formaldehyde)

**CC1N=C1C=O.COC1C=C1F**
COC1=C[C@]1(F)[C@]1(C=O)N[C@H]1C	19.1 ± 0.8	-50.0 ± 0.9  (addition)
COC1=C(F)[C@H]1OCC1=N[C@H]1C	35.3 ± 0.8	-8.3 ± 0.9  (addition)

**C/C=C/SNC.C[SiH2]C#CF**
CNS[C@H]1C(F)=C([SiH2]C)[C@@H]1C	36.0 ± 2.1	-43.3 ± 0.8  ([2+2] cycloaddition)